[1,2] hydrogen shift, calculated (gas phase, electronic energies; closed-shell steps only; ±2 kJ/mol)

barrier in kJ/mol
- FC1=CN/C(=N\S)C1 → FC1=CN/C(=[NH+]\[S-])C1: 180
- C=CC1=C(C)[C]NC1 → C=CC1C=[NH+][C-]=C1C: 183
- C=CC1=C(C)[C]NC1 → C=CC1=C(C)C=NC1: 187
- FN(CCl)C1=NCNN1 → FN(CCl)C1=NC[NH2+][N-]1: 233
- CN1NC=C1C[SiH3] → CN1N[C]C1C[SiH3]: 248
- CC1=NN(C)CC=C1 → CC1=CCC=[N+](C)[N-]1: 266
- O=C=C(OCCl)C1=CON1 → O=C=C(OCCl)C1[C]ON1: 277
- N=C1OCSC2CN=C1C2 → N=C1OCSC2C=[NH+][C-]1C2: 319
- CB1CCC=NC1 → CB1CC[C]NC1: 331
- N#C[N+]1=C=CN=C1[O-] → N#Cn1c#c[nH]c1=O: 371